Computed reactions and their energies (gas phase, electronic energies; ±3 kJ/mol)

Start: OC1=C=C(F)OC=C1O

| product | reaction energy (kJ/mol) |
|---|---|
| O=c1cc(F)occ1O | -190 |
| O=C/C(O)=C(/O)C#CF | 47 |
| O[C@]12C3=C(F)O[C@H]1[C@@]32O | 299 |
| O=C1COC(F)=C=C1O | 42 |
| OC1=C(O)C(F)OC#C1 | 221 |

Start: C=C(C)C(=C)CCBr

| product | reaction energy (kJ/mol) |
|---|---|
| CC1=C(CCBr)CC1 | 29 |